Isomers by computed energy, kcal/mol (gas phase, electronic energies; best shapes found; ±0.6 kcal/mol)

isomer,energy
CC(C)/C=C\CC(C)C#N,0
CC(C)/C=C1\CC(C)C1=N,19
C=CC/C(C=N)=C\C(C)C,22

isomer,energy
NCNC(=O)Cl,0
N/C=N/C(O)Cl,14
NCN(Cl)C=O,36
NCN1OC1Cl,72

isomer,energy
C=C1CC(F)(C=S)CN1,0
CC1=N[C@@H]2[C@@H](S)[C@]2(F)C1,2
C=C1C[C@@]2(F)[C@H](S)[C@H]2N1,9
CC(=N)CC1(F)C=C1S,27
C=C1C[C@@]2(F)[C-](S)[C@H]2[NH2+]1,71

isomer,energy
CCN(CC)CS,0
CC[NH+](CC)C[S-],16
C[CH-][NH+](CC)CS,60